Lowest calculated barriers found (gas phase, no zero-point energy; reactants and products apart; machine-learned potential)

Start: C#C[C@@]1(OC)C[C@H]1Cl
  C=C=C1CC1Cl.C=O   Ea = 229 ± 2 kJ/mol, energy change +74 ± 2 kJ/mol  (loss of formaldehyde)
  C#CC1=C(Cl)C1.CO   Ea = 326 ± 2 kJ/mol, energy change +160 ± 2 kJ/mol  (loss of methanol)
Start: CSC(F)NS.[C-]#[N+]C(=O)N=O
  CSC(F)NSc1nc(O)no1   Ea = 154 ± 4 kJ/mol, energy change -330 ± 4 kJ/mol
  CSC(F)[N+](S)=C=N/C(O)=N/[O-]   Ea = 155 ± 9 kJ/mol, energy change -28 ± 9 kJ/mol  (addition)
Start: C[C@@H]1OC(F)=C[C@@]1(C)N
  C/C(=C/C(=O)F)C(C)N   Ea = 182 ± 3 kJ/mol, energy change -60 ± 3 kJ/mol
  C=CC(C)(N)CC(=O)F   Ea = 260 ± 3 kJ/mol, energy change -51 ± 3 kJ/mol
  Cc1cc(F)oc1C.N   Ea = 277 ± 3 kJ/mol, energy change +6 ± 3 kJ/mol  (loss of ammonia)
  C=C1C=C(F)OC1C.N   Ea = 308 ± 3 kJ/mol, energy change +53 ± 3 kJ/mol  (loss of ammonia)
  C[C@@H]1OC(F)=[C-][C@@]1(C)[NH3+]   Ea = 308 ± 3 kJ/mol, energy change +274 ± 3 kJ/mol  ([1,3] hydrogen shift)
  C[C@@H]1O[C@H](F)[C@H]2N[C@@]12C   Ea = 372 ± 3 kJ/mol, energy change +24 ± 3 kJ/mol
Start: C/C(=C\N)[S+]1[BH2-]C1
  CBS/C(C)=C/N   Ea = 190 ± 2 kJ/mol, energy change -107 ± 2 kJ/mol
  CC1=[S+][BH2-]CC1N   Ea = 193 ± 2 kJ/mol, energy change -38 ± 2 kJ/mol  ([1,3] shift of a group)
  BC.CC(=S)C=N   Ea = 277 ± 2 kJ/mol, energy change +104 ± 2 kJ/mol
Start: CC(=C=C=O)C(=O)CC(=O)O
  CC1(C=C=O)OC(=O)CC1=O   Ea = 134 ± 2 kJ/mol, energy change -76 ± 2 kJ/mol
  CC1(C=C=O)OC(O)=CC1=O   Ea = 149 ± 2 kJ/mol, energy change -42 ± 2 kJ/mol
  C=C1C(=C=O)C1(O)CC(=O)O   Ea = 223 ± 2 kJ/mol, energy change +95 ± 2 kJ/mol
  CC1=CC(=O)OC(=O)CC1=O   Ea = 230 ± 2 kJ/mol, energy change -118 ± 2 kJ/mol
  C[C@@]12C#CO[C@@](O)(CC1=O)O2   Ea = 261 ± 2 kJ/mol, energy change +259 ± 2 kJ/mol
  CC#CC=O.O=C=CC(=O)O   Ea = 280 ± 2 kJ/mol, energy change +105 ± 2 kJ/mol
  CC1=C=C(O)OC(O)=CC1=O   Ea = 298 ± 2 kJ/mol, energy change +114 ± 2 kJ/mol
Start: C=CC1(C=O)CC1
  O=CC1=CCCC1   Ea = 199 ± 8 kJ/mol, energy change -104 ± 1 kJ/mol  ([1,3] shift of a group)
  C=CC(=C=O)CC   Ea = 219 ± 9 kJ/mol, energy change -31 ± 1 kJ/mol
  C=C/C(C=O)=C\C   Ea = 251 ± 1 kJ/mol, energy change -41 ± 1 kJ/mol
  C=C=C(C=O)CC   Ea = 258 ± 8 kJ/mol, energy change +7 ± 1 kJ/mol
  C#C.OC=C1CC1   Ea = 357 ± 1 kJ/mol, energy change +255 ± 1 kJ/mol  (loss of acetylene)
Start: O=C1[C@@H](F)[Si@@H]1Cl
  F/C=[SiH]/Cl.[C-]#[O+]   Ea = 65 ± 2 kJ/mol, energy change +7 ± 2 kJ/mol  (retro-[2+1] cycloaddition)
Start: CC1OC(N)(N)C=C1N
  CC(O)/C(N)=C\C(=N)N   Ea = 147 ± 3 kJ/mol, energy change +1 ± 3 kJ/mol
  C=C/C(N)=C\C(N)(N)O   Ea = 291 ± 3 kJ/mol, energy change +51 ± 3 kJ/mol
  CC1OC(N)=CC1=N.N   Ea = 296 ± 3 kJ/mol, energy change +26 ± 3 kJ/mol  (loss of ammonia)
  C=C(N)C(C)OC(=N)N   Ea = 334 ± 3 kJ/mol, energy change +12 ± 3 kJ/mol
Start: CNC(C)C/C(C)=N/CCl
  C=NC(=C)CC(C)NC.Cl   Ea = 187 ± 3 kJ/mol, energy change +87 ± 3 kJ/mol  (loss of hydrogen chloride)
  C/C=C/C(C)=N/CCl.CN   Ea = 253 ± 3 kJ/mol, energy change +70 ± 3 kJ/mol  (loss of methylamine)
  C=CC/C(C)=N/CCl.CN   Ea = 304 ± 3 kJ/mol, energy change +92 ± 3 kJ/mol  (loss of methylamine)
  [CH2-][NH2+]C(C)C/C(C)=N/CCl   Ea = 356 ± 3 kJ/mol, energy change +232 ± 3 kJ/mol  ([1,2] hydrogen shift)
  CCC(NC)/C(C)=N/CCl   Ea = 518 ± 3 kJ/mol, energy change +2 ± 3 kJ/mol
Start: CC[C@@H]1[C@@H](C)C[Si@@]1(CCl)N=O
  CC[C@@H]1[C@@H](C)CC[Si@@]1(Cl)N=O   Ea = 201 ± 9 kJ/mol, energy change -208 ± 9 kJ/mol
Start: O=C=C=C(O)N=C=O
  O=C=CC(=O)N=C=O   Ea = 134 ± 2 kJ/mol, energy change -105 ± 2 kJ/mol  ([1,3] hydrogen shift)
  N#CO.O=C=C=C=O   Ea = 192 ± 2 kJ/mol, energy change +70 ± 2 kJ/mol
  N=C=O.O=C=C=C=O   Ea = 194 ± 2 kJ/mol, energy change -33 ± 2 kJ/mol  (loss of isocyanic acid)
  O=C=NC(=O)C#CO   Ea = 211 ± 3 kJ/mol, energy change +57 ± 2 kJ/mol  ([1,5] hydrogen shift)
Start: FC(=S)C1CSC=C=N1
  C=CC(F)=S.N#CC=S   Ea = 58 ± 3 kJ/mol, energy change -38 ± 3 kJ/mol  (retro-[4+2] cycloaddition)
  N#C/C=[S+]\C/C=C(\F)[S-]   Ea = 60 ± 9 kJ/mol, energy change -6 ± 9 kJ/mol  (ring opening)
  C#C/N=C\C(F)=S.C=S   Ea = 183 ± 3 kJ/mol, energy change +149 ± 3 kJ/mol  (retro-[4+2] cycloaddition)
  C#C/N=C/C(F)=S.C=S   Ea = 185 ± 3 kJ/mol, energy change +139 ± 3 kJ/mol  (retro-[4+2] cycloaddition)